Easiest reactions found, calculated (gas phase, no zero-point energy; reactants and products apart; closed-shell steps only)

reaction, barrier, reaction energy (kcal/mol)
C=C=CCC(C)(S)C(=O)F>>C=C=CCC1(C)SC1=O.F  42.8 ± 0.7  24.1 ± 0.7
C=C=CCC(C)(S)C(=O)F>>C=C(S)C(=O)F.C=CC=C  54.1 ± 0.8  10.3 ± 0.7
C=C=CCC(C)(S)C(=O)F>>C=C1CCC(C)(C(=O)F)S1  57.5 ± 0.7  -32.6 ± 0.7
C=C=CCC(C)(S)C(=O)F>>C=C=CC.CC(=S)C(=O)F  80.7 ± 0.7  24.5 ± 0.7
C=C=CCC(C)(S)C(=O)F>>C=C=CCC(=C)S.O[C]F  87.7 ± 0.7  72.3 ± 0.7
C=C=CCC(C)(S)C(=O)F>>C=C=CCC(C)=S.O=CF  88.5 ± 2.1  24.2 ± 0.7
C=C=CCC(C)(S)C(=O)F>>C=C=CC[C@@]1(C)S[C@@]1(O)F  89.5 ± 0.7  18.0 ± 0.7
CN[C@@H]1C[C@H](C)C1=O>>CC1C[CH-][NH+](C)C1=O  43.2 ± 0.6  38.6 ± 0.6
ClCC1CCSNC1>>C=CC(CCl)C[NH2+][S-]  60.5 ± 0.6  31.9 ± 0.6
ClCC1CCSNC1>>[S-][NH+]1CCC(CCl)C1  62.9 ± 2.1  18.3 ± 0.6
ClCC1CCSNC1>>C=C1CCSNC1.Cl  64.8 ± 0.6  17.5 ± 0.6
ClCC1CCSNC1>>ClC1CCNSCC1  73.8 ± 0.6  3.9 ± 0.6
ClCC1CCSNC1>>S[C@@H]1C[C@@H](CCl)CN1  95.5 ± 0.6  -1.9 ± 0.6
ClCC1CCSNC1>>C=NSCCCCCl  107.6 ± 0.6  15.9 ± 0.6
BrC1=CONC1.Cc1coc(Br)c1>>CC1=C[C@@]2(Br)O[C@@H]1[C@@H]1ONC[C@@]12Br  18.8 ± 0.9  -24.6 ± 0.9
BrC1=CONC1.Cc1coc(Br)c1>>C=C1C=C(Br)O[C@@H]1[C@]1(Br)CNOC1  37.6 ± 0.9  -15.2 ± 0.9
BrC1=CONC1.Cc1coc(Br)c1>>CC1=CO[C@@H](Br)[C@@H]1[C@H]1ONC=C1Br  41.5 ± 0.9  -14.3 ± 0.9
CC(O)/N=C(/N)NO>>C/C=N/C(N)=N/O.O  25.5 ± 0.6  6.9 ± 0.6
CC(O)/N=C(/N)NO>>CC(O)NC(=N)NO  52.5 ± 0.6  3.2 ± 0.6
CC(O)/N=C(/N)NO>>CC(O)N/C(N)=[NH+]\[O-]  53.1 ± 0.6  7.3 ± 0.6
CC(O)/N=C(/N)NO>>CC(O)N=C=N.NO  53.5 ± 0.6  27.4 ± 0.6
O=C1CC=NCC12COC2>>C=C1CN=CCC1=O.C=O  47.4 ± 0.7  7.8 ± 0.7